Computed reactions and their energies (gas phase, electronic energies; reactants and products apart; closed-shell steps only; machine-learned potential)

C=C1SNNC(C)(N)N1N
* CC(=S)N(N)C(C)(N)N=N, energy change -8.6 ± 0.7 kcal/mol
* C/C(N)=N\NS/C(C)=N/N, energy change -9.2 ± 0.7 kcal/mol
* CC(=N)NNS/C(C)=N/N, energy change -5.8 ± 0.7 kcal/mol
* C=C(N)NNS/C(C)=N/N, energy change 0.6 ± 0.7 kcal/mol
* C=C(NN)SNNC(C)=N, energy change 4.6 ± 0.8 kcal/mol
* C[C@]12SN1N[C@](C)(N)N2N, energy change 2.3 ± 0.7 kcal/mol
NNC(=O)Br.S=C=CC(=S)Br
* N[NH+](C(=O)Br)C(=S)/C=C(\[S-])Br, energy change 2.3 ± 0.8 kcal/mol  (addition)
* N/N=C(/Br)OC(S)(Br)C=C=S, energy change 20.7 ± 0.8 kcal/mol  (addition)
NCC1OCCC1=S
* C=N.SC1=COCC1, energy change 26.6 ± 0.6 kcal/mol
* S[C@]12CCO[C@H]1CN2, energy change 10.2 ± 0.6 kcal/mol
* NCC1OCC=C1S, energy change 3.7 ± 0.6 kcal/mol
* NCC1=C(S)CCO1, energy change -0.5 ± 0.6 kcal/mol  ([1,3] hydrogen shift)
* N/C=C\C(=S)CCO, energy change -5.8 ± 0.6 kcal/mol
* NCC1[OH+]CC=C1[S-], energy change 51.5 ± 0.6 kcal/mol  (hydrogen shift)
C=C(C)C(Br)/C(C)=C/C
* CC1=C[C@](C)(Br)C[C@H]1C, energy change -22.7 ± 0.6 kcal/mol
* Br.C=C/C(C)=C\C(=C)C, energy change 17.2 ± 0.7 kcal/mol  (loss of hydrogen bromide)
* C=C1C[C@](C)(CC)[C@H]1Br, energy change 3.5 ± 0.6 kcal/mol
* C=C1[C@H](Br)[C@H](C)C[C@H]1C, energy change -15.9 ± 0.6 kcal/mol
* C=C1[C@H](C)C[C@@H](C)[C@@H]1Br, energy change -15.9 ± 0.6 kcal/mol
* C=C=C.CC/C(C)=C\Br, energy change 38.0 ± 0.6 kcal/mol
O=C(COC(F)(F)F)NO
* O/N=C(/O)COC(F)(F)F, energy change 8.2 ± 0.7 kcal/mol  ([1,3] hydrogen shift)
* F.O=C1COC(F)(F)N1O, energy change 8.0 ± 0.7 kcal/mol  (loss of hydrogen fluoride)
* COC(F)(F)F.O=C=NO, energy change 27.9 ± 0.7 kcal/mol
N=CC1CN=C(C(=O)O)N1
* N=CC1CNC(C(=O)[O-])=[NH+]1, energy change 7.5 ± 0.7 kcal/mol  ([1,4] hydrogen shift)
* C=NC1(C(=O)O)NC=CN1, energy change 19.7 ± 0.7 kcal/mol  ([3,3] sigmatropic shift)
* N=CC1CN2C(=N1)C2(O)O, energy change 71.0 ± 0.7 kcal/mol
* C=N.O=C(O)c1ncc[nH]1, energy change 5.6 ± 0.7 kcal/mol
* N=CC1C=[NH+]/C(=C(\[O-])O)N1, energy change 35.6 ± 0.7 kcal/mol  ([1,2] hydrogen shift)
* N=CC1CN=CN1.O=C=O, energy change -3.4 ± 0.7 kcal/mol  (loss of carbon dioxide)
* O=C(O)C1=NCC=N1.[C-]#[NH+].[H][H], energy change 62.1 ± 0.7 kcal/mol
C=C1OC1S.CNC(N)N
* C#CC(O)S.CNC(N)N, energy change -2.5 ± 0.7 kcal/mol
* CNC(N)NC.SC1[C]O1, energy change 37.8 ± 0.7 kcal/mol
CC1(C)CC[C@H]2CC[C@@H]1O2
* CC1(C)CCC=CCC1O, energy change 13.2 ± 0.4 kcal/mol
CC1(C)C2=C1C2O
* CC(C)=C=C=CO, energy change -51.0 ± 0.3 kcal/mol
* CC1(C)C=C1[C]O, energy change 3.6 ± 0.3 kcal/mol
* CC1(C)C2=CC21O, energy change -24.4 ± 0.3 kcal/mol  ([1,3] shift of a group)
C/C=C(/[C@H](Cl)ON)[C@@H]1CO1
* C=C/C(=C\ON)C1CO1.Cl, energy change 16.0 ± 0.7 kcal/mol  (loss of hydrogen chloride)
* C=C/C(=C\CO)C(Cl)ON, energy change -8.0 ± 0.7 kcal/mol
* C=C/C(=C/CO)C(Cl)ON, energy change -11.4 ± 0.7 kcal/mol
C/C=C1/NS1.O[C@H]1C[C@H]1OBr
* CC[C@]1(O[C@H]2C[C@H]2OBr)NS1, energy change -28.2 ± 0.8 kcal/mol  (addition)
CC1(C)[C@@H](Cl)[SiH2]O[C@H]1F
* CC(C)(C=O)C(Cl)[SiH2]F, energy change -7.8 ± 0.6 kcal/mol
* CC1(C)C[Si@@H](Cl)O[C@H]1F, energy change -44.6 ± 0.6 kcal/mol
* CC1(C)C=[O+][SiH-]C1Cl.F, energy change 61.4 ± 0.6 kcal/mol  (loss of hydrogen fluoride)
* CC(C)(C(=O)F)C([SiH3])Cl, energy change 25.0 ± 0.6 kcal/mol
* CC1(C)C=[SiH]OC1F.Cl, energy change 43.1 ± 0.6 kcal/mol  (loss of hydrogen chloride)
* CC(C)(CF)C(Cl)[SiH]=O, energy change 21.7 ± 0.6 kcal/mol
* CC1=CO[SiH2]C1Cl.CF, energy change 31.0 ± 0.6 kcal/mol  (loss of fluoromethane)